C#CCCC(=O)O with 4 partners: lowest computed barriers found (electronic energies, gas phase; relative to separate molecules; ±0.6 kcal/mol)

| partner | products | barrier (kcal/mol) | reaction energy (kcal/mol) |
|---|---|---|---|
| phosphaethene | CPC=C=CCC(=O)O | 17.0 | -30.6 |
| hydrazine | C#CCCC(O)(O)NN | 31.2 | -2.3 |
| methanol | C#CCCC(O)(O)OC | 42.1 | -0.1 |
| phosphine | C=C(P)CCC(=O)O | 49.5 | -36.8 |